Calculated relative energies of isomers, kJ/mol (electronic energies, gas phase; best shapes found; machine-learned potential)

O=NC(=O)N=O  0
O=[N+]=C=[N+]([O-])[O-]  84 ± 9

FC(F)(F)c1ccc([C-]2CCOC2)cc1  0
C=C(CC[O-])c1ccc(C(F)(F)F)cc1  37 ± 4
C=C1CCOC2C=C(C(F)(F)F)[CH-]C=C12  63 ± 4
C=C(CCO)c1[c-]cc(C(F)(F)F)cc1  70 ± 4
[CH-]=C(CCO)c1ccc(C(F)(F)F)cc1  110 ± 4
C=C(C[CH-]O)c1ccc(C(F)(F)F)cc1  179 ± 4

NC[C@@]12CC[C@@H](O1)[C@@H](N)S2  0
N/C=C1/CCC(O)(CN)S1  5 ± 3
N=C[C@H]1CC[C@](S)(CN)O1  62 ± 3
N/C=C1\CC[C@H]([C@@H](N)S)O1  65 ± 3
NC[C@@]12CC[C-](O1)[C@@H]([NH3+])S2  269 ± 3

C=C(N)CC(OC)C(=O)[O-]  0
C=C(N)CC([O-])C(=O)OC  88 ± 3
C=C([NH-])CC(O)C(=O)OC  96 ± 3
C=C(N)C/C(O)=C(\[O-])OC  120 ± 3
C=C(N)[CH-]C(O)C(=O)OC  169 ± 3